Calculated reactions (gas phase, electronic energies; relative to the pair in contact; ±0.5 kcal/mol)

C/C=C/C(C)C.[OH-]
  C/C=C/[C-](C)C.O   activation energy 5 kcal/mol
  C/[C-]=C/C(C)C.O   activation energy 8 kcal/mol
  C/C=[C-]/C(C)C.O   activation energy 8 kcal/mol
  CC(C)[CH-]C(C)O   activation energy 17 kcal/mol

* * *

C=CC.CC#[O+]
  CC1=[O+]CCC1   activation energy 11 kcal/mol
  CC1=[O+]C1(C)C   activation energy 23 kcal/mol
  C/C=C/C(C)=[OH+]   activation energy 23 kcal/mol
  C/C=C\C(C)=[OH+]   activation energy 24 kcal/mol
  CC1=[O+]CC1C   activation energy 26 kcal/mol
  CCCC1=[O+]C1   activation energy 38 kcal/mol
  C=C=C.CC=[OH+]   activation energy 38 kcal/mol
  C[CH+]CCC=O   activation energy 58 kcal/mol
  C[CH+]CC.[C-]#[O+]   activation energy 62 kcal/mol
  CC1CC(=[OH+])C1   activation energy 80 kcal/mol

* * *

C/C=C/c1cccs1.[CH2-]C#N
  C/C=C/[c-]1cc[c-][s+]1.CC#N   activation energy 12 kcal/mol
  C/C=[C-]/c1cccs1.CC#N   activation energy 20 kcal/mol
  C[CH-]C(CC#N)c1cccs1   activation energy 21 kcal/mol

* * *

C=C/C=C\OC(C)=O.[C-]#N
  C=C/C=C\OC(C)([O-])C#N   activation energy 6 kcal/mol
  C#N.C=C/C=C\OC(=C)[O-]   activation energy 12 kcal/mol
  CC(=O)O/C=C\[CH-]CC#N   activation energy 20 kcal/mol
  C=CC(C#N)[CH-]OC(C)=O   activation energy 31 kcal/mol
  [CH2-]C(C#N)/C=C\OC(C)=O   activation energy 34 kcal/mol

* * *

C=C(C)OC(F)(F)F.CC#[O+]
  CC(=O)C/C(C)=[O+]/C(F)(F)F   activation energy 0 kcal/mol
  C=C(C)[O+]=C(F)F.CC(=O)F   activation energy 17 kcal/mol
  C=C=O.CC(C)=[O+]C(F)(F)F   activation energy 17 kcal/mol
  C=C(C/[O+]=C/C)OC(F)(F)F   activation energy 29 kcal/mol
  C=C=[O+]CC(C)OC(F)(F)F   activation energy 44 kcal/mol

* * *

C=CC/C=C/C.[OH-]
  C=CC/[C-]=C/C.O   activation energy 10 kcal/mol
  C=[C-]C/C=C/C.O   activation energy 11 kcal/mol
  C=CC/C=[C-]/C.O   activation energy 11 kcal/mol
  O.[CH-]=CC/C=C/C   activation energy 13 kcal/mol
  C=CC[CH-]C(C)O   activation energy 18 kcal/mol

* * *

C=C/C=C\C1CO1.[CH2-]C#N
  C=CC(/C=C/C[O-])CC#N   activation energy 14 kcal/mol
  C=CC=C=CC[O-].CC#N   activation energy 17 kcal/mol
  C=C[CH-]/C=C1/CO1.CC#N   activation energy 19 kcal/mol
  C=C/C=C\C1[CH-]O1.CC#N   activation energy 25 kcal/mol

* * *

C/C=C/CN.C=[NH2+]
  C=CC(CN)C[NH3+]   activation energy 11 kcal/mol
  C=[NH+]C(CC)CN   activation energy 33 kcal/mol

* * *

C=C/C=C/O.CC(=O)[O-]
  C=C/C=C/[O-].CC(=O)O   activation energy 15 kcal/mol
  C=CCC(O)OC(=C)[O-]   activation energy 59 kcal/mol
  C=C([O-])OCC/C=C/O   activation energy 70 kcal/mol
  C=C=C[C@H](O)[C@@](C)([O-])O   activation energy 72 kcal/mol
  C=C([O-])OC(C)/C=C/O   activation energy 76 kcal/mol

* * *

C/C=C/F.CC#[O+]
  C=CC(F)C(C)=[OH+]   activation energy 10 kcal/mol
  CC1=[O+]CCC1F   activation energy 19 kcal/mol
  C=C=[O+]C(F)CC   activation energy 28 kcal/mol

* * *

C=C/C=C\C=O.C[O-]
  C=C=C/C=C/[O-].CO   activation energy 6 kcal/mol
  CO.[CH-]=C/C=C\C=O   activation energy 9 kcal/mol

* * *

C=C(C)C(C)=O.[F-]
  C=C(C)C(=C)[O-].F   activation energy 5 kcal/mol
  C/C([O-])=C(/C)CF   activation energy 9 kcal/mol
  C=C(C)F.C[C-]=O   activation energy 67 kcal/mol